[R]C=CC=C with hydrogen chloride (addition): calculated barriers for 6 substituents R (gas phase, electronic energies; relative to separate molecules; lowest routes found)

R = 4-aminophenyl: C=C/C=C/c1ccc(N)cc1.Cl → C=CCC(Cl)c1ccc(N)cc1

R,barrier / kJ/mol,reaction energy / kJ/mol
4-pyridyl,182 ± 3,-43 ± 3
H,185 ± 1,-62 ± 1
trimethylsilyl,165 ± 3,-54 ± 3
4-aminophenyl,137 ± 4,-47 ± 4
cyclopropyl,154 ± 2,-60 ± 2
allyl,160 ± 2,-64 ± 2